Isomers, calculated energies in kJ/mol (electronic energies, gas phase; best shapes found; from a machine-learned potential, ±3 kJ/mol)

CCC(C(C)=O)C(C)(C)SO  0
CC/C(=C(\C)O)C(C)(C)SO  55
CC/C(=C(\C)O)C(C)(C)[SH]=O  110